Computed reactions, easiest found (gas phase, no zero-point energy; products apart)

# C#CC[C@H](CN)[C@H]1CO1
  [CH-]=C1C[C@@H]([C@H]2CO2)C[NH2+]1   activation energy 1.76 ± 0.03 eV; energy change 1.64 ± 0.03 eV  (ring closure (ring of 5))
  C=C=C.N/C=C/C1CO1   activation energy 2.35 ± 0.03 eV; energy change 0.79 ± 0.03 eV
  C#CC[C@@H]1CNC[C@H]1O   activation energy 2.49 ± 0.03 eV; energy change -1.02 ± 0.03 eV
  C#CCC(CN)C(C)=O   activation energy 2.67 ± 0.09 eV; energy change -1.26 ± 0.03 eV
  C#CCC(CN)CC=O   activation energy 2.70 ± 0.09 eV; energy change -1.02 ± 0.03 eV
  C#CC/C(=C/CO)CN   activation energy 2.78 ± 0.03 eV; energy change -0.41 ± 0.03 eV
  C#CCC(=C)C1CO1.N   activation energy 3.07 ± 0.03 eV; energy change 0.59 ± 0.03 eV  (loss of ammonia)